Calculated start, saddle point and product (gas phase, electronic energies; ±0.6 kcal/mol)

C[C@H](CC=S)[C@@H]1CO1 → C[C@@H]1C[C@@H]2O[C@H]1CS2

Start (Å)
C 0.5 1.4 1.5
C 0.1 0.2 0.6
C 1.3 -0.5 0.1
C 1.0 -1.8 -0.6
S 0.2 -3.0 0.1
C -0.8 0.7 -0.5
C -1.9 -0.2 -1.1
O -0.7 0.0 -1.8
H -0.4 1.9 1.9
H 1.1 2.1 0.9
H 1.1 1.1 2.3
H -0.5 -0.5 1.2
H 1.8 0.1 -0.6
H 2.0 -0.7 0.9
H 1.3 -1.9 -1.6
H -0.9 1.8 -0.6
H -2.1 -1.1 -0.6
H -2.8 0.3 -1.5

Saddle point (Å), 38.9 kcal/mol above the start
C 0.5 1.6 1.4
C 0.1 0.3 0.7
C 1.3 -0.5 0.1
C 0.6 -1.4 -1.0
S -0.2 -2.8 -0.5
C -0.8 0.5 -0.5
C -1.9 -0.5 -0.6
O -0.3 -0.3 -1.6
H -0.4 2.1 1.8
H 1.0 2.2 0.6
H 1.2 1.4 2.2
H -0.4 -0.3 1.5
H 2.0 0.2 -0.3
H 1.8 -1.1 0.9
H 1.3 -1.5 -1.8
H -1.0 1.5 -0.8
H -2.1 -1.3 0.0
H -2.6 -0.3 -1.5

Product (Å), -40.0 kcal/mol from the start
C 0.5 1.7 1.1
C 0.1 0.3 0.7
C 1.3 -0.6 0.2
C 0.7 -1.1 -1.1
S -0.6 -2.3 -0.8
C -0.9 0.2 -0.5
C -1.7 -1.0 -0.4
O -0.0 0.1 -1.6
H -0.3 2.3 1.4
H 0.9 2.2 0.2
H 1.3 1.7 1.8
H -0.4 -0.1 1.6
H 2.2 0.0 0.1
H 1.5 -1.4 0.9
H 1.4 -1.4 -1.8
H -1.4 1.2 -0.6
H -2.2 -1.2 0.6
H -2.5 -1.0 -1.2

Changing bonds at start, saddle and product (Å; atoms numbered as listed): C7–O8 1.43, 1.88, 2.35; C4–O8 2.72, 1.52, 1.41; S5–C7 3.76, 2.90, 1.83